Calculated reactions and barriers (electronic energies, gas phase; reactants and products apart; closed-shell steps only)

reactant: C[NH+:2]1C(N)[BH2-:1]1.Cc1cs[n:3]c1F
product: Cc1cs[n+:3]([BH2-:1]C(N)[NH:2]C)c1F
bonds: broken B1–N2; formed B1–N3
barrier: 44 ± 4 kJ/mol
reaction energy: -30 ± 4 kJ/mol

reactant: C[NH+]1[BH2-]C1[NH2:1].Cc1csn[c:2]1[F:3]
product: Cc1csn[c:2]1[NH:1]C1[BH2-][NH+]1C.[FH:3]
bonds: broken N1–H4, C2–F3; formed N1–C2, H4–F3
barrier: 146 ± 4 kJ/mol
reaction energy: -65 ± 4 kJ/mol

reactant: O=C(Cl)C1=[CH:1][N:2]1[OH:3]
product: O=C(Cl)C1=[N:2][CH:1]1[OH:3]
bonds: broken N2–O3; formed C1–O3
barrier: 94 ± 2 kJ/mol
reaction energy: -228 ± 2 kJ/mol

reactant: O=C(Cl)[C:1]1=C[N:2]1[OH:3]
product: O=C(Cl)[C:1]1([OH:3])C=[N:2]1
bonds: broken N2–O3; formed C1–O3
barrier: 109 ± 2 kJ/mol
reaction energy: -254 ± 2 kJ/mol

reactant: ClC(=[O:1])[C:2]1=C[N:3]1[OH:4]
product: ClC([OH:1])=[C:2]=C[N:3]=[O:4]
bonds: broken C2–N3, O4–H5; formed O1–H5
barrier: 120 ± 2 kJ/mol
reaction energy: -16 ± 2 kJ/mol

reactant: O=[C:1]([Cl:2])[C:3]1=[CH:4][N:5]1O
product: O[N:5]=[C:3]=[CH:4][Cl:2].[O+]#[C-:1]
bonds: broken C1–Cl2, C1–C3, C4–N5; formed Cl2–C4
barrier: 124 ± 9 kJ/mol
reaction energy: -98 ± 2 kJ/mol

reactant: CC1ON[SiH2:1]1.COC(C#[CH:2])=[CH2:3]
product: COC(=C=[CH2:2])[CH2:3][Si@@H:1]1NO[C@@H]1C
bonds: broken Si1–H4; formed Si1–C3, H4–C2
barrier: 129 ± 3 kJ/mol
reaction energy: -146 ± 3 kJ/mol

reactant: CC1ON[SiH2:1]1.COC(C#[CH:2])=[CH2:3]
product: COC(=C=[CH:2][Si@H:1]1NO[C@@H]1C)[CH3:3]
bonds: broken Si1–H4; formed Si1–C2, H4–C3
barrier: 149 ± 3 kJ/mol
reaction energy: -157 ± 3 kJ/mol

reactant: CC1ON[SiH2:1]1.COC(C#[CH:2])=[CH2:3]
product: COC(=C=[CH:2][Si@@H:1]1NO[C@@H]1C)[CH3:3]
bonds: broken Si1–H4; formed Si1–C2, H4–C3
barrier: 157 ± 3 kJ/mol
reaction energy: -159 ± 3 kJ/mol

reactant: C#C[C:2](OC)=[CH2:3].CC1ON[SiH2:1]1
product: C#C[C@@:2](OC)([Si@H:1]1NO[C@@H]1C)[CH3:3]
bonds: broken Si1–H4; formed Si1–C2, H4–C3
barrier: 170 ± 3 kJ/mol
reaction energy: -110 ± 3 kJ/mol

reactant: CC[C:1](C)([F:2])[CH2:3]C(=O)OC
product: CC/[C:1](C)=[CH:3]/C(=O)OC.[FH:2]
bonds: broken C1–F2, C3–H4; formed F2–H4
barrier: 231 ± 3 kJ/mol
reaction energy: +61 ± 3 kJ/mol

reactant: CC[C:1](CC(=O)OC)([CH3:2])[F:3]
product: CC[C:1](CC(=O)OC)=[CH2:2].[FH:3]
bonds: broken C1–F3, C2–H4; formed F3–H4
barrier: 244 ± 3 kJ/mol
reaction energy: +75 ± 3 kJ/mol

reactant: COC(=O)C[C:2](C)([CH2:1]C)[F:3]
product: COC(=O)C/[C:2](C)=[CH:1]/C.[FH:3]
bonds: broken C1–H4, C2–F3; formed F3–H4
barrier: 252 ± 3 kJ/mol
reaction energy: +69 ± 3 kJ/mol

reactant: CCC(C)(F)[CH2:1]C(OC)=[O:2]
product: CCC(C)(F)/[CH:1]=C(/OC)[OH:2]
bonds: broken C1–H3; formed O2–H3
barrier: 314 ± 3 kJ/mol
reaction energy: +116 ± 3 kJ/mol

reactant: CCC(C)(F)C[C:1](=O)[O:2][CH3:3]
product: CCC(C)(F)C[CH:1]=O.[O:2]=[CH2:3]
bonds: broken C1–O2, C3–H4; formed C1–H4
barrier: 339 ± 3 kJ/mol
reaction energy: +151 ± 3 kJ/mol

reactant: CCC(C)(F)C[C:1](=[O:2])[O:3][CH3:4]
product: CCC(C)(F)C[C:1][OH:2].[O:3]=[CH2:4]
bonds: broken C1–O3, C4–H5; formed O2–H5
barrier: 445 ± 3 kJ/mol
reaction energy: +376 ± 3 kJ/mol

reactant: O/N=N\C1=C[CH2:1][C:2]12C=CNC2
product: O/N=N\C(C=[CH2:1])=[C:2]1\C=CNC1
bonds: broken C1–C2
barrier: 120 ± 3 kJ/mol
reaction energy: -58 ± 3 kJ/mol

reactant: C1=CC2(CN1)C[CH:2]=C2/N=N\[OH:1]
product: C1=CC2(CN1)C[CH2:2]/C2=N\N=[O:1]
bonds: broken O1–H3; formed C2–H3
barrier: 146 ± 3 kJ/mol
reaction energy: +4 ± 3 kJ/mol

reactant: O/[N:1]=N\[C:2]1=CC[C:3]12C=[CH:4]NC2
product: O[N:1]1N=[C:2]=CC[C:3]2=C[CH:4]1NC2
bonds: broken C2–C3; formed N1–C4
barrier: 179 ± 3 kJ/mol
reaction energy: +88 ± 3 kJ/mol

reactant: C1=C[C:3]2(CC=[C:2]2/N=N\[OH:1])[CH2:4]N1
product: C(/C[c:3]1cc[nH][cH:4]1)=[CH:2]\N=N/[OH:1]
bonds: broken O1–H5, C2–C3, C4–H6; formed O1–H6, C2–H5
barrier: 191 ± 3 kJ/mol
reaction energy: -134 ± 3 kJ/mol

reactant: C1=CC2(CC=[C:4]2/[N:3]=[N:2]\[OH:1])CN1
product: C1=CC2(CC=[C:4]2[OH:1])CN1.[N:2]#[N:3]
bonds: broken O1–N2, N3–C4; formed O1–C4
barrier: 196 ± 3 kJ/mol
reaction energy: -297 ± 3 kJ/mol

reactant: CC[C@H:1](NC)[C@@H:2](C)[OH:3]
product: CC[CH2:1]NC.C[CH:2]=[O:3]
bonds: broken C1–C2, O3–H4; formed C1–H4
barrier: 391 ± 2 kJ/mol
reaction energy: +66 ± 2 kJ/mol

reactant: C[C@@H](O)[C@H:2]([CH2:1]C)[NH:3]C
product: CC(O)/[CH:2]=[N:3]/C.C[CH3:1]
bonds: broken C1–C2, N3–H4; formed C1–H4
barrier: 430 ± 2 kJ/mol
reaction energy: +54 ± 2 kJ/mol

reactant: CCCC[C@@](C)(NN)[C@@H:1]([OH:2])[Cl:3]
product: CCCCC(C)(NN)[CH:1]=[O:2].[ClH:3]
bonds: broken C1–Cl3, O2–H4; formed Cl3–H4
barrier: 160 ± 3 kJ/mol
reaction energy: +57 ± 3 kJ/mol

reactant: CCCC[C@@:1](C)(NN)[C@H:2](Cl)[OH:3]
product: CCCC[CH:1](C)NN.Cl[CH:2]=[O:3]
bonds: broken C1–C2, O3–H4; formed C1–H4
barrier: 406 ± 3 kJ/mol
reaction energy: +70 ± 3 kJ/mol

reactant: CCC[CH2:1][C@:2](C)([C@@H](O)Cl)[NH:3]N
product: C/[C:2](C(O)Cl)=[N:3]\N.CCC[CH3:1]
bonds: broken C1–C2, N3–H4; formed C1–H4
barrier: 430 ± 3 kJ/mol
reaction energy: +39 ± 3 kJ/mol

reactant: CCC[CH2:1][C@@:2](C)(NN)[C@@H:3](O)Cl
product: C/[C:2](NN)=[C:3](\O)Cl.CCC[CH3:1]
bonds: broken C1–C2, C3–H4; formed C1–H4
barrier: 463 ± 3 kJ/mol
reaction energy: +108 ± 3 kJ/mol

reactant: CC[O:1][CH2:2][SiH:3](C)O
product: CC[O:1][Si:3](C)(O)[CH3:2]
bonds: broken O1–C2, Si3–H4; formed O1–Si3, C2–H4
barrier: 272 ± 2 kJ/mol
reaction energy: -215 ± 2 kJ/mol

reactant: C[SiH](O)C[O:3][CH2:2][CH3:1]
product: C[SiH](O)C[OH:3].[CH2:1]=[CH2:2]
bonds: broken C1–H4, C2–O3; formed O3–H4
barrier: 295 ± 2 kJ/mol
reaction energy: +85 ± 2 kJ/mol

reactant: CCOC[SiH:1]([CH3:2])[OH:3]
product: CCOC[SiH:1]=[O:3].[CH4:2]
bonds: broken Si1–C2, O3–H4; formed C2–H4
barrier: 296 ± 2 kJ/mol
reaction energy: +185 ± 2 kJ/mol

reactant: CCO[CH2:1][SiH:2](C)[OH:3]
product: CCO/[CH:1]=[SiH:2]\C.[OH2:3]
bonds: broken C1–H4, Si2–O3; formed O3–H4
barrier: 346 ± 2 kJ/mol
reaction energy: +313 ± 2 kJ/mol

reactant: C[SiH:3](O)[CH2:2]OC[CH3:1]
product: C[SiH:3](O)[CH2:1]CO[CH3:2]
bonds: broken C1–H4, C2–Si3; formed C1–Si3, C2–H4
barrier: 358 ± 2 kJ/mol
reaction energy: -15 ± 2 kJ/mol